[1,4] shift of a group: 4 computed examples (gas phase, no zero-point energy; closed-shell steps only)

(reaction energy, barrier; kcal/mol)
NC1=C=NCCB1 → N#CC(=[NH2+])[BH-]1CC1: -20.9 ± 0.5, 25.8 ± 0.6
CCC1O/C(=C(\N)P)C1=S → CCC1S/C1=C(/[O-])C(=[NH2+])P: 13.1 ± 0.7, 37.2 ± 0.7
CCS/C(C)=N\N(C)C → CC[N+](C)(C)/N=C(/C)[S-]: 7.4 ± 0.6, 47.6 ± 0.6
CSC1NC(Cl)=C(C(C)=O)[SiH2]1 → CC(=O)[C@@]1(C)[SiH2][C@H]([S-])[NH+]=C1Cl: 23.6 ± 0.8, 75.0 ± 2.1